Easiest reactions found, calculated (gas phase, electronic energies; ±0.5 kcal/mol)

**O=C(Cl)/C(O)=C/O**

| product | barrier (kcal/mol) | reaction energy (kcal/mol) |
|---|---|---|
| O=C=C(O)C(O)Cl | 50.7 | 28.3 |
| O=C1[C@@H](O)[C@]1(O)Cl | 56.7 | 50.9 |
| O=CC(O)C(=O)Cl | 72.1 | 4.5 |